Lowest calculated barriers found (gas phase, electronic energies; reactants and products apart)

# COCCC(C)=C1N=N1

| product | barrier (kJ/mol) | reaction energy (kJ/mol) |
|---|---|---|
| CC1=[C-][O+](C)CC1.N#N | 115 ± 3 | -64 ± 3 |
| COC/C=C(/C)C1=NN1 | 252 ± 3 | -12 ± 3 |
| COC/C=C(\C)C1=NN1 | 252 ± 3 | -13 ± 3 |

# C=C/C=C/CC(=O)O.c1c[nH]cn1

| product | barrier (kJ/mol) | reaction energy (kJ/mol) |
|---|---|---|
| C=C[C@H](/C=C/C(=O)O)[C@H]1CN=CN1 | 169 ± 4 | -6 ± 4 |

# CC1NOC1=N.N[C@H]1[C@@H]2NO[C@H]12

| product | barrier (kJ/mol) | reaction energy (kJ/mol) |
|---|---|---|
| C[C@@H](NO)C(=N)N1O[C@@H]2[C@@H](N)[C@@H]21 | 130 ± 4 | -120 ± 4 |

# O=C1C=C(O)CC=C=N1

| product | barrier (kJ/mol) | reaction energy (kJ/mol) |
|---|---|---|
| N#C[C@H]1C[C@@]1(O)C=C=O | 101 ± 3 | -27 ± 3 |
| N#CC1CC(O)=CC1=O | 104 ± 3 | -184 ± 3 |
| O=C1C=C(O)N=C=CC1 | 297 ± 3 | +11 ± 3 |

# C#CC/C=C(\C)OC(F)(F)F

| product | barrier (kJ/mol) | reaction energy (kJ/mol) |
|---|---|---|
| C=C1CC1C(=C)OC(F)(F)F | 219 ± 3 | +15 ± 3 |
| C#CCC#CC.OC(F)(F)F | 296 ± 3 | +106 ± 3 |

# C=C(C)CC.c1ccoc1

| product | barrier (kJ/mol) | reaction energy (kJ/mol) |
|---|---|---|
| CC[C@]1(C)C[C@@H]2C=C[C@H]1O2 | 110 ± 2 | -45 ± 2 |
| C=C(CC)CC1CC=CO1 | 181 ± 2 | -25 ± 2 |
| C/C=C(/C)CC1CC=CO1 | 182 ± 2 | -33 ± 2 |
| C/C=C(\C)CC1C=COC1 | 190 ± 2 | -17 ± 2 |
| C/C=C(/C)CC1C=COC1 | 192 ± 2 | -21 ± 2 |
| C=C(C)CCC1C=CCO1 | 295 ± 2 | -13 ± 2 |

# C=CONC.CN(O)/C=C\O

| product | barrier (kJ/mol) | reaction energy (kJ/mol) |
|---|---|---|
| CNO[C@H](C)[C@H](C=O)N(C)O | 98 ± 3 | -127 ± 3 |

# C=C(C)OC(C)=O.CBC

| product | barrier (kJ/mol) | reaction energy (kJ/mol) |
|---|---|---|
| CB(C)CC(C)OC(C)=O | 11 ± 3 | -149 ± 3 |
| C=C(C)OB(C)C.CC=O | 68 ± 3 | -119 ± 3 |
| C=CC.CB(C)OC(C)=O | 169 ± 3 | -179 ± 3 |